Calculated barriers (electronic energies, gas phase; ±0.5 kcal/mol)

reactant: NC1=C(C=S)CC1
product: N=C1CC/C1=C/S
barrier: 13.0 kcal/mol

reactant: NC1=C(C=S)CC1
product: C=C(N)C(=C)C=S
barrier: 38.2 kcal/mol

reactant: NC1=C(C=S)CC1
product: NC12CCC1=CS2
barrier: 44.1 kcal/mol

reactant: NC1=C(C=S)CC1
product: NC1=CC/C1=C\S
barrier: 66.1 kcal/mol